Isomers by computed energy, kJ/mol (gas phase, electronic energies; best shapes found)

C/C(O)=C/C(=S)c1ccccc1  0
CC(=O)CC(=S)c1ccccc1  20 ± 4
C=C1CC(c2ccccc2)SO1  103 ± 4
CC1=CC(=S)C2(C=CC=CC2)O1  109 ± 4
CC(=O)/C=C1\SC2C=CCC=C12  157 ± 4

---

N#CCS(=O)[O-]  0
C=C=NS(=O)[O-]  83 ± 2
N#C[CH-]S(=O)O  95 ± 2

---

N=CNSSC(=S)OCF  0
FCOC12SNCN=S1S2  158 ± 3
FCOC(=S)SSN1CN1  188 ± 3

---

N=CCS  0
NC1CS1  1 ± 1
N/C=C/S  4 ± 1
NCC=S  22 ± 1
SC1CN1  76 ± 1
[NH3+]C[C-]=S  281 ± 1

---

CP(C)CS(=O)[O-]  0
CP(C)/C=S(\[O-])O  112 ± 2
CP(C)/C=S(/[O-])O  112 ± 2

---

CNC1CCCS1  0
CN/C=C\CCS  62 ± 2
CNCC1CCS1  70 ± 2